Isomers by computed energy, kcal/mol (gas phase, electronic energies; best shapes found; from a machine-learned potential, ±0.7 kcal/mol)

| isomer | energy |
|---|---|
| F[C@@]12C=C[C@@H](CO1)O2 | 0.0 |
| F[C@]12OCC=C[C@H]1O2 | 6.8 |
| FC1=C[C@@H]2O[C@@H]2CO1 | 10.9 |
| OCC1C=C=C(F)O1 | 48.2 |

---

| isomer | energy |
|---|---|
| COC(=O)CN=[N+]=[N-] | 0.0 |
| COC(=O)/C=N\N=N | 18.2 |
| C=N/N=N\C(=O)OC | 19.4 |
| CO/C(O)=C\N=[N+]=[N-] | 26.8 |
| COC1(N=[N+]=[N-])CO1 | 37.8 |

---

| isomer | energy |
|---|---|
| C[C@H]1NCCC(=O)[C@@]1(C)O | 0.0 |
| C[C@@H](N)[C@]1(C)OCCC1=O | 5.3 |
| C/C(N)=C(/C)C(=O)CCO | 10.4 |
| C=C(C(=O)CCO)C(C)N | 16.6 |
| C[C@@H](N)[C@]1(C)OCC=C1O | 18.7 |
| C[C@@H](N)[C@]1(C)OC[C@H]1C=O | 28.5 |
| C[C@@H](N)[C@]1(C)[OH+]CC=C1[O-] | 58.3 |

---

| isomer | energy |
|---|---|
| c1cc2c(cn1)NN=NC2 | 0.0 |
| [N-]=[N+]=NCc1ccncc1 | 7.4 |
| N=N/N=C\c1ccncc1 | 20.1 |
| C=C1C=CN=CC1N=[N+]=[N-] | 37.1 |